Computed reactions, easiest found (gas phase, electronic energies; machine-learned potential, ±1.8 kJ/mol)

Start: C=CC(=N)C=C
- C=CC1=CCN1: barrier 196 kJ/mol; ΔE 69 kJ/mol
- C=C=C(N)C=C: barrier 287 kJ/mol; ΔE 64 kJ/mol
- CC1C=CC1=N: barrier 426 kJ/mol; ΔE 24 kJ/mol